Loss of methylamine, calculated (electronic energies, gas phase; products apart; closed-shell steps only)

(reaction energy, barrier; kcal/mol)
CNC(N)CCN → CN.N=CCCN: 15.1 ± 0.5, 53.1 ± 0.5
CNSC → C=S.CN: 17.3 ± 0.3, 53.3 ± 0.3
CNC(N)/C=N/N → CN.N=C/C=N/N: 13.5 ± 0.5, 54.6 ± 0.5
CNC1(C)NC=NO1 → CN.Cc1ncno1: -2.2 ± 0.6, 41.7 ± 0.6
C[C@@H](P)[C@](O)(CN)CO → CC(P)C(=O)CO.CN: 12.1 ± 0.6, 90.0 ± 0.6
CCSCCNC → C=CSCC.CN: 16.9 ± 0.5, 62.8 ± 0.5
CNC(N)/C=N/N → CN.N=N/C=C/N: 17.3 ± 0.5, 66.5 ± 0.5
CNC1CC(=O)C(=C=O)O1 → CN.O=C=C1OC=CC1=O: 16.9 ± 0.7, 57.1 ± 0.7